Computed reactions, easiest found (gas phase, electronic energies; reactants and products apart; machine-learned potential)

reaction, barrier, reaction energy (kcal/mol)
C=CC(F)N=C.CC(C)=NS >> C=CC(F)NCC(C)(C)N=S  22.3 ± 0.8  -3.8 ± 2.1
C=CC(F)N=C.CC(C)=NS >> C=CC(F)NCSN=C(C)C  28.7 ± 0.8  -24.5 ± 0.8
C=CC(F)N=C.CC(C)=NS >> C=NC(F)CCC(C)(C)N=S  31.9 ± 0.8  -6.9 ± 2.1
C=CC(F)N=C.CC(C)=NS >> C=N/C(F)=C\CN(S)C(C)C  44.7 ± 0.8  -9.8 ± 0.8
C=CC(F)N=C.CC(C)=NS >> C=NC(F)CCSN=C(C)C  59.6 ± 0.8  -28.3 ± 0.8
NC#CC(=O)C1=CN/C1=N\O >> N=CC(=C=NO)C(=O)C#CN  26.2 ± 0.8  -1.8 ± 0.8
NC#CC(=O)C1=CN/C1=N\O >> N=C=C=C(O)C1=CN/C1=N\O  45.2 ± 0.8  4.8 ± 0.8
NC#CC(=O)C1=CN/C1=N\O >> N/C=C1\C(=O)C12C=N/C2=N\O  61.7 ± 0.8  8.9 ± 0.8
NC#CC(=O)C1=CN/C1=N\O >> NC#CC(=O)C1=C(N=O)NC1  80.2 ± 0.8  13.8 ± 0.8
NC#CC(=O)C1=CN/C1=N\O >> NC#C/C(O)=C1C=NC/1=N\O  82.0 ± 0.8  8.3 ± 0.8
NC#CC(=O)C1=CN/C1=N\O >> N=C=C=C=O.O/N=C1/C=CN1  83.2 ± 0.8  12.4 ± 0.8